Calculated relative energies of isomers, kJ/mol (gas phase, no zero-point energy; best shapes found; machine-learned potential, ±3 kJ/mol)

isomer,energy
C[C@H]1SCC[C@@]1(S)ON,0
CCSCCC(=S)ON,23
C=CC(S)(CCS)ON,95